Lowest calculated barriers found (gas phase, electronic energies; reactants and products apart; closed-shell steps only)

Start: CBCCOC.FC1(F)[C@H]2C[C@H]21

| product | barrier (eV) | reaction energy (eV) |
|---|---|---|
| COCCB(C)CCC=C(F)F | 0.82 ± 0.04 | -2.31 ± 0.04 |

---

Start: CC[C@H](O)[C@H](C)[C@H](C)O

| product | barrier (eV) | reaction energy (eV) |
|---|---|---|
| C=C[C@@H](C)[C@@H](O)CC.O | 3.07 ± 0.02 | 0.67 ± 0.02 |
| C/C=C/[C@H](C)[C@H](C)O.O | 3.11 ± 0.02 | 0.55 ± 0.02 |
| CC.C[C@@H](C=O)[C@H](C)O | 3.73 ± 0.02 | 0.53 ± 0.02 |
| CC=O.CCC(O)CC | 3.99 ± 0.02 | 0.65 ± 0.02 |
| CCC(C)O.CCC=O | 4.00 ± 0.02 | 0.62 ± 0.02 |
| C/C=C/O.CCC(C)O | 4.94 ± 0.02 | 1.00 ± 0.02 |

---

Start: SCOC1CCO1

| product | barrier (eV) | reaction energy (eV) |
|---|---|---|
| C=S.OC1CCO1 | 1.90 ± 0.02 | 0.82 ± 0.02 |
| C=C.O=COCS | 2.38 ± 0.02 | -0.25 ± 0.02 |
| C=COCS.C=O | 2.45 ± 0.02 | 0.74 ± 0.02 |
| O=CCCOCS | 2.85 ± 0.02 | -0.53 ± 0.02 |

---

Start: C=CC1(C(C)=O)NOCO1

| product | barrier (eV) | reaction energy (eV) |
|---|---|---|
| C=C/C(=[NH+]\[O-])C(C)=O.C=O | 1.24 ± 0.03 | 0.62 ± 0.03 |
| C=CC(=N)OCOC(C)=O | 2.20 ± 0.03 | -2.11 ± 0.03 |
| C=C[C@]12OCON1[C@]2(C)O | 2.55 ± 0.03 | 0.86 ± 0.03 |
| C/C=C1\NOCO1.C=C=O | 3.02 ± 0.03 | 1.12 ± 0.03 |
| C=CC1(C(=C)O)NOCO1 | 3.15 ± 0.03 | 0.44 ± 0.03 |

---

Start: CC/C(C)=C(\Cl)CC

| product | barrier (eV) | reaction energy (eV) |
|---|---|---|
| CC=C=C(C)CC.Cl | 2.77 ± 0.02 | 1.28 ± 0.02 |
| CCC(C)C1(Cl)CC1 | 3.72 ± 0.09 | 0.38 ± 0.02 |
| CCC(Cl)C1(C)CC1 | 3.77 ± 0.09 | 0.27 ± 0.02 |

---

Start: C=CNOCC.OCNC1=CON1

| product | barrier (eV) | reaction energy (eV) |
|---|---|---|
| CCONC(C)OCNC1=CON1 | 1.85 ± 0.04 | -0.70 ± 0.04 |

---

Start: CCOC(N)O.S=C1NCSN1

| product | barrier (eV) | reaction energy (eV) |
|---|---|---|
| CCO[C@H](O)N[C@@]1(S)NCSN1 | 1.51 ± 0.04 | 0.08 ± 0.04 |
| CCO[C@H](N)OS[C@@H]1NCSN1 | 3.53 ± 0.04 | 0.73 ± 0.04 |

---

Start: C=CC1(S)CCOC1

| product | barrier (eV) | reaction energy (eV) |
|---|---|---|
| C[C@H]1S[C@]12CCOC2 | 2.37 ± 0.03 | -0.26 ± 0.02 |
| C=CC(=S)CCOC | 3.39 ± 0.02 | 0.47 ± 0.02 |
| C=CC(=S)COCC | 3.41 ± 0.02 | 0.49 ± 0.02 |
| C=CC(S)(C=C)CO | 3.64 ± 0.02 | 0.39 ± 0.02 |